Calculated reactions and barriers (gas phase, electronic energies; products apart; closed-shell steps only; machine-learned potential)

C=[C:1]1N2CC=C(C2)[O:2]1>>C=[C:1]=[N+]1CC=C([O-:2])C1
broken C1–O2
activation energy 18 ± 2 kcal/mol, reaction energy -27 ± 2 kcal/mol

C1N2C[CH:4]=[C:3]1O[C:2]2=[CH2:1]>>C1N2C[C@@H:4]3[CH2:1][C@@:2]24O[C@:3]143
formed C1–C4, C2–C3
activation energy 49 ± 2 kcal/mol, reaction energy 17 ± 2 kcal/mol

C=C(C)[CH:1](C#C[OH:3])[F:2]>>C=C(C)[CH:1]=C=C=[O:3].[FH:2]
broken C1–F2, O3–H4; formed F2–H4
activation energy 47 ± 1 kcal/mol, reaction energy -10 ± 1 kcal/mol

C[C:2](C(F)[C:3]#[C:4]O)=[CH2:1]>>C[C@@:2]12[C@@H](F)[C:3]1=[C:4](O)[CH2:1]2
formed C1–C4, C2–C3
activation energy 54 ± 1 kcal/mol, reaction energy 21 ± 1 kcal/mol

C=C(C)C(F)[C:1]#C[OH:2]>>C=C(C)C(F)[CH:1]=C=[O:2]
broken O2–H3; formed C1–H3
activation energy 62 ± 1 kcal/mol, reaction energy -33 ± 1 kcal/mol

C=C(C)[CH:1](F)[C:2]#CO>>C=C(C)/[C:1](F)=[CH:2]\[C]O
broken C1–H3; formed C2–H3
activation energy 63 ± 1 kcal/mol, reaction energy 12 ± 1 kcal/mol

C[C:2](=[CH2:1])[CH:3](F)C#[C:4]O>>C[C:2]#[CH:1].O[CH:4]=C=[CH:3]F
broken C1–H5, C2–C3; formed C4–H5
activation energy 67 ± 1 kcal/mol, reaction energy 30 ± 1 kcal/mol

CC(C)C[C@H:1]1[O:2][C@@H:3]1C>>CC(C)C[C:1](=[O:2])[CH2:3]C
broken C1–H4, O2–C3; formed C3–H4
activation energy 62 ± 2 kcal/mol, reaction energy -25 ± 1 kcal/mol

CC(C)[CH2:1][C@@H:2]1[C@@H](C)[O:3]1>>CC(C)/[CH:1]=[CH:2]/C(C)[OH:3]
broken C1–H4, C2–O3; formed O3–H4
activation energy 63 ± 1 kcal/mol, reaction energy -9 ± 1 kcal/mol

CC(C)C[C@H:1]1[O:2][C@@H:3]1C>>CC(C)C[CH2:1][C:3](C)=[O:2]
broken C1–O2, C3–H4; formed C1–H4
activation energy 63 ± 2 kcal/mol, reaction energy -24 ± 1 kcal/mol

CC(C)C[C@H]1[O:1][C@@H:2]1[CH3:3]>>CC(C)CC([OH:1])[CH:2]=[CH2:3]
broken O1–C2, C3–H4; formed O1–H4
activation energy 63 ± 1 kcal/mol, reaction energy -6 ± 1 kcal/mol

CS[C:2](C(N)C(C)(C)C[OH:3])=[CH2:1]>>CS[C@@:2]1([CH3:1])[C@H](N)C(C)(C)C[O:3]1
broken O3–H4; formed C1–H4, C2–O3
activation energy 54 ± 1 kcal/mol, reaction energy -14 ± 1 kcal/mol

CS[C:2](C(N)C(C)(C)C[OH:3])=[CH2:1]>>CS[C@@H:2]1[C@H](N)C(C)(C)C[O:3][CH2:1]1
broken O3–H4; formed C1–O3, C2–H4
activation energy 72 ± 1 kcal/mol, reaction energy -12 ± 1 kcal/mol

CS[C:2](C(N)C(C)(C)[CH2:3][OH:4])=[CH2:1]>>CS[C@:2]1([OH:4])[C@H](N)C(C)(C)[CH2:3][CH2:1]1
broken C3–O4; formed C1–C3, C2–O4
activation energy 92 ± 2 kcal/mol, reaction energy -20 ± 1 kcal/mol

C=C(SC)[CH:1]([NH2:2])[C:3](C)(C)CO>>C=C(SC)[CH:1]=[NH:2].C[CH:3](C)CO
broken C1–C3, N2–H4; formed C3–H4
activation energy 104 ± 1 kcal/mol, reaction energy 19 ± 1 kcal/mol

CS[C:2](C(N)C(C)(C)[CH2:3]O)=[CH2:1]>>CS[C@@H:2]1[C@H](N)C(C)(C)[C@@H:3](O)[CH2:1]1
broken C3–H4; formed C1–C3, C2–H4
activation energy 105 ± 1 kcal/mol, reaction energy -16 ± 1 kcal/mol